Easiest reactions found, calculated (gas phase, no zero-point energy; products apart; ±2 kJ/mol)

Reactant: CCC(C)/C(=C/N)CS
Product: C=C(C=N)C(C)CC.S
Barrier: 153 kJ/mol
Reaction energy: 87 kJ/mol

Reactant: CCC(C)/C(=C/N)CS
Product: CC[C@H](C)[C@H](C=N)CS
Barrier: 301 kJ/mol
Reaction energy: 13 kJ/mol


Reactant: CCO/C=C/NC
Product: C=C.CNCC=O
Barrier: 209 kJ/mol
Reaction energy: 48 kJ/mol

Reactant: CCO/C=C/NC
Product: CCOC/C=N/C
Barrier: 266 kJ/mol
Reaction energy: -15 kJ/mol

Reactant: CCO/C=C/NC
Product: C/C=[O+]/[CH-]CNC
Barrier: 336 kJ/mol
Reaction energy: 203 kJ/mol